[1,3] hydrogen shift, calculated barrier and reaction energy (electronic energies, gas phase; closed-shell steps only; ±3 kJ/mol)

(barrier, reaction energy; kJ/mol)
CC1=NNOC1(C)F → C=C1NNOC1(C)F: 339, 60
C[C@@H](C=O)S[C@@H](O)CO → C/C(=C/O)SC(O)CO: 281, 9
CC(=O)C(C)(Br)ON → C=C(O)C(C)(Br)ON: 305, 49
CC(=O)NS(C)(=O)=O → CC(=O)N=S(C)(=O)O: 180, 95
CNC(=O)C(O)N(C)O → CN/C(O)=C(\O)N(C)O: 312, 118
C=C/C(CC)=N\SN(C)N → C=C/C(=C\C)NSN(C)N: 300, 26